Addition, calculated reaction energy (gas phase, electronic energies; relative to the pair in contact; closed-shell steps only; machine-learned potential, ±2 kJ/mol)

reaction energy in kJ/mol
CO.[C-]#CC1CO1 → CO/C=[C-]/C1CO1: 6
CO.[C-]#CC1CO1 → CO/C=[C-]\C1CO1: 39
C#C/C=C(/[O-])F.F → [CH-]=C(F)CC(=O)F: 118
C1=C/C(=C2/CC=CO2)[O+]=C1.O → OC1CO/C(=C2\C=CC=[O+]2)C1: -29
C1=C/C(=C2/CC=CO2)[O+]=C1.O → O[C@@H]1C=[O+][C@@H](c2ccco2)C1: 66